OCc1ccco1 with 9 partners: lowest calculated barriers found (gas phase, electronic energies; reactants and products apart; machine-learned potential)

hydrogen chloride: OCC1(Cl)CC=CO1, barrier 24.8 ± 0.6 kcal/mol, ΔE -5.3 ± 0.6 kcal/mol
vinyl alcohol: OC[C@]12C=C[C@H](O1)[C@H](O)C2, barrier 30.0 ± 0.4 kcal/mol, ΔE -11.6 ± 0.4 kcal/mol
phosphaethene: OC[C@]12C=C[C@H](O1)PC2, barrier 9.1 ± 0.6 kcal/mol, ΔE -22.7 ± 0.6 kcal/mol
methylborane: CBc1ccoc1CO.[H][H], barrier 18.5 ± 0.6 kcal/mol, ΔE -7.3 ± 0.6 kcal/mol
furan: OC[C@]12C=C[C@H](O1)[C@H]1OC=C[C@H]12, barrier 30.0 ± 0.5 kcal/mol, ΔE 0.3 ± 0.5 kcal/mol
hydrogen cyanide: OC[C@]12C=C[C@H](N=C1)O2, barrier 31.8 ± 0.6 kcal/mol, ΔE 12.6 ± 0.6 kcal/mol
hydroxyborane: BOCc1ccco1.O, barrier 11.6 ± 0.6 kcal/mol, ΔE -1.3 ± 0.6 kcal/mol
formonitrile oxide: OC[C@]12C=NO[C@H]1C=CO2, barrier 15.7 ± 0.7 kcal/mol, ΔE -31.8 ± 0.7 kcal/mol
imidazole: OC[C@]12C=C[C@H](O1)[C@@H]1N=CN[C@@H]12, barrier 32.8 ± 0.8 kcal/mol, ΔE 3.0 ± 0.8 kcal/mol